Isomers by computed energy, kcal/mol (gas phase, no zero-point energy; best shapes found; ±0.6 kcal/mol)

C=COC(=O)N1CCSC1  0.0
C=CN1CSCCOC1=O  4.1
C=COC(=O)N(C=C)CS  13.4
C=COC(=O)/[N+](=C/C)C[S-]  48.2

---

C=C/C=C/C#N  0.0
CC1C=C1C#N  35.6
C=CC=C=C=N  39.2
N=C=C1C=CC1  39.8
C1#CNCC=C1  71.7

---

C=C[C@@H](C(C)=C=S)[C@H](C)CC  0.0
C=C[C@@H](C(C)=C=S)[C@@H](C)CC  0.5
CC#CSC/C=C/C(C)CC  10.5

---

O=C(O)CC1CCC(=O)N1  0.0
CCC(CC(=O)O)N=C=O  12.8
N=C(O)CC/C=C/C(=O)O  25.6
CCC(=O)/N=C\CC(=O)O  26.2
O=C(O)CC1CC=C(O)N1  26.4
N=C(CCC=O)CC(=O)O  30.8
C=C(O)OC1CCC(=O)N1  31.4

---

CCC1=NC(=O)CPC1  0.0
CCC12CP(C1)C(=O)N2  4.0
OC1=NC2(CC1)CPC2  8.2
CCC1(N=C=O)CPC1  8.9
CCC12CP(C1)C(O)=N2  14.9
C=PC/C(CC)=N\C=O  25.7

---

N#CC(=O)OC=N  0.0
N#C/C([O-])=C\[NH+]=O  42.2
N#CC1(O)C=NO1  55.8
N#C[C@@]12ON[C@@H]1O2  80.7
N#C[C]ONC=O  89.5